Loss of hydrogen chloride, calculated reaction energy and barrier (gas phase, electronic energies; products apart; closed-shell steps only)

(reaction energy, barrier; eV)
OC(O)(Cl)CCCl → Cl.OC(O)=CCCl: +0.84 ± 0.02, 1.38 ± 0.02
CCC[C@@](C)(S)[C@H](C)Cl → C=CC(C)(S)CCC.Cl: +0.94 ± 0.03, 2.20 ± 0.03
CC(O)(O)CCl → CC(=O)CO.Cl: +0.57 ± 0.02, 2.36 ± 0.02
CC(=O)CC(O)(O)Cl → CC(=O)CC(=O)O.Cl: -0.04 ± 0.02, 0.64 ± 0.02
OCC(O)(O)CCCl → C=CC(O)(O)CO.Cl: +0.83 ± 0.02, 2.69 ± 0.02
NNC(=O)/C(F)=C(\O)Cl → Cl.NNC(=O)C(F)=C=O: +1.30 ± 0.03, 2.80 ± 0.03
FCC(=S)Cl → Cl.FC=C=S: +1.31 ± 0.02, 2.47 ± 0.02
CO[C@@](Cl)(CF)[C@H](C)Cl → CO/C(=C\F)C(C)Cl.Cl: +0.96 ± 0.03, 1.82 ± 0.03
C=C(Cl)CN → C#CCN.Cl: +1.40 ± 0.02, 3.00 ± 0.02
C[C@@H]1C[C@@H](Cl)N=N[SiH2]1 → CC1CC=NN=[SiH]1.Cl: +1.18 ± 0.02, 2.16 ± 0.09